Lowest calculated barriers found (gas phase, electronic energies; products apart; ±0.5 kcal/mol)

{
  "reactant": "C[C@@H]1OC=N[C@H]1Cl",
  "reactions_kcal_mol": [
    {
      "product": "Cc1cnco1.Cl",
      "barrier": 43.1,
      "reaction_energy": 3.1,
      "type": "loss of hydrogen chloride"
    },
    {
      "product": "C[C@H]1C=N[C@H](Cl)O1",
      "barrier": 43.8,
      "reaction_energy": 6.0,
      "type": "[1,3] shift of a group"
    },
    {
      "product": "CC(Cl)/C=N\\C=O",
      "barrier": 50.8,
      "reaction_energy": 8.2
    },
    {
      "product": "C=CC(Cl)/N=C\\O",
      "barrier": 66.9,
      "reaction_energy": 15.0
    },
    {
      "product": "CC/C(Cl)=N\\C=O",
      "barrier": 68.8,
      "reaction_energy": 3.7
    },
    {
      "product": "C=CC(Cl)NC=O",
      "barrier": 80.1,
      "reaction_energy": 2.4
    }
  ]
}


{
  "reactant": "CB1CC(C)(S)O1",
  "reactions_kcal_mol": [
    {
      "product": "CB(S)CC(C)=O",
      "barrier": 31.7,
      "reaction_energy": -3.6
    },
    {
      "product": "C=C(C)S.CB=O",
      "barrier": 31.9,
      "reaction_energy": 2.2,
      "type": "retro-[2+2] cycloaddition"
    },
    {
      "product": "CB(O)CC(C)=S",
      "barrier": 44.6,
      "reaction_energy": -14.7
    },
    {
      "product": "CB(C)OC(C)=S",
      "barrier": 67.4,
      "reaction_energy": -7.3
    }
  ]
}